[1,3] hydrogen shift: 5 computed examples (gas phase, electronic energies; closed-shell steps only; ±0.6 kcal/mol)

barrier in kcal/mol
CN/C(N)=C/SC>>C/N=C(\N)CSC  51
C=C=C1NC(F)C=CO1>>C=CC1=NC(F)C=CO1  43
CN/C(N)=C/SC>>C[NH2+]/C([NH-])=C/SC  51
C=C(C)C=C=C(C)Cl>>C=C(C)/C=C\C(=C)Cl  69
CCC(=O)CC(N)=O>>CCC(=O)CC(=N)O  47